Calculated barriers (electronic energies, gas phase; relative to separate molecules; closed-shell steps only; from a machine-learned potential)

reactant: CCN(CC)C(C)/C=N/C
product: C=C.CCNC(C)/C=N/C
barrier: 282 ± 3 kJ/mol

reactant: CCN(CC)C(C)/C=N/C
product: CCN(CC)/C(C)=C/NC
barrier: 295 ± 3 kJ/mol

reactant: CP(C)C(=O)F.OCn1[nH]occo1
product: CP(C)C(O)(F)n1occon1CO
barrier: 159 ± 4 kJ/mol

reactant: CP(C)C(=O)F.OCn1[nH]occo1
product: CP(C)C(O)(F)OCn1[nH]occo1
barrier: 182 ± 4 kJ/mol

reactant: CP(C)C(=O)F.OCn1[nH]occo1
product: CP(C)OCn1[nH]occo1.O=CF
barrier: 280 ± 4 kJ/mol

reactant: C=C(C)N(CC)/C(F)=C\C
product: C/C=C(/F)N=C(C)C.C=C
barrier: 240 ± 3 kJ/mol

reactant: CC(O)N1CCN=C1CF
product: CC=O.FCC1=NCCN1
barrier: 210 ± 3 kJ/mol

reactant: CC(O)N1CCN=C1CF
product: C=CN1CCN=C1CF.O
barrier: 271 ± 3 kJ/mol

reactant: CC(O)N1CCN=C1CF
product: C=CO.FCC1=NCCN1
barrier: 272 ± 3 kJ/mol

reactant: CC(O)N1CCN=C1CF
product: CC(O)/N=C(\CF)N1CC1
barrier: 354 ± 9 kJ/mol

reactant: CC(O)N1CCN=C1CF
product: C/C=N\C(CF)=N\C(C)O
barrier: 359 ± 3 kJ/mol

reactant: CC(O)N1CCN=C1CF
product: C.O=CN1CCN=C1CF
barrier: 360 ± 3 kJ/mol

reactant: C[BH2-]/[O+]=C/CC#N
product: BOC(C)CC#N
barrier: 93 ± 2 kJ/mol

reactant: C1C2OP12.C=CCC(N)N
product: NC(N)CC1CP1CC=O
barrier: 46 ± 3 kJ/mol

reactant: C1C2OP12.C=CCC(N)N
product: C=CCC(N)[NH2+][P-]OC=C
barrier: 101 ± 9 kJ/mol

reactant: OC1=C2NC2C=C1
product: N=C1C=CC=C1O
barrier: 14 ± 2 kJ/mol

reactant: OC1=C2NC2C=C1
product: Oc1[c-][nH+]ccc1
barrier: 93 ± 2 kJ/mol

reactant: OC1=C2NC2C=C1
product: OC1=CC=C2NC12
barrier: 157 ± 2 kJ/mol

reactant: OC1=C2NC2C=C1
product: OC1=CCC2=C1N2
barrier: 249 ± 2 kJ/mol

reactant: O=[N+]([O-])C1=NCCO1
product: O=NOC1=NCCO1
barrier: 211 ± 2 kJ/mol

reactant: O=[N+]([O-])C1=NCCO1
product: C/C=N\C(=O)[N+](=O)[O-]
barrier: 250 ± 2 kJ/mol

reactant: O=[N+]([O-])C1=NCCO1
product: [O-]/[N+](O)=C1\N=CCO1
barrier: 352 ± 2 kJ/mol